Calculated barriers for different R in [R]C=CC#N with formic acid (addition) (gas phase, electronic energies; relative to separate molecules; lowest routes found; machine-learned potential)

R = 4-(trifluoromethyl)phenyl: N#C/C=C/c1ccc(C(F)(F)F)cc1.O=CO → N#CC(Cc1ccc(C(F)(F)F)cc1)OC=O

R,barrier / kcal/mol,reaction energy / kcal/mol
methoxymethyl,45.1 ± 0.7,-9.1 ± 0.7
cyclopropyl,48.0 ± 0.7,-8.1 ± 0.7
cyanomethyl,46.1 ± 0.7,-10.4 ± 0.7
trifluoromethyl,39.3 ± 0.8,-12.3 ± 0.8
4-(trifluoromethyl)phenyl,43.6 ± 1.2,-7.9 ± 1.2
isopropyl,45.9 ± 0.7,-9.0 ± 0.7
bromo,43.8 ± 0.6,-10.6 ± 0.6
cyano,39.3 ± 0.6,-9.8 ± 0.6
phenyl,44.4 ± 0.9,-7.3 ± 0.9